[R]C1=CC1 with nitric acid ([3+2] cycloaddition): calculated barriers for 5 substituents R (gas phase, no zero-point energy; relative to separate molecules; lowest routes found; machine-learned potential, ±0.03 eV)

R = propynyl: CC#CC1=CC1.O=[N+]([O-])O → CC#C[C@]12C[C@H]1ON(O)O2

R,barrier / eV,reaction energy / eV
propargyl,0.91,-1.34
aminomethyl,0.92,-1.38
H,0.95,-1.28
carbamoyl,1.01,-1.46
propynyl,1.16,-1.07